Isomers, calculated energies in kcal/mol (gas phase, electronic energies; best shapes found; ±0.6 kcal/mol)

| isomer | energy |
|---|---|
| ClC1OCC/C1=C1/OCSS1 | 0 |
| S=C(OCS)C1=C(Cl)OCC1 | 4 |
| ClC1=C(C2OCSS2)CCO1 | 5 |

---

| isomer | energy |
|---|---|
| CC1(C)OC(=O)C1(C)F | 0 |
| CC(=O)C(C)(F)C(C)=O | 1 |
| CC(=O)O/C(C)=C(\C)F | 4 |
| C=C(O)C(C)(F)C(C)=O | 11 |
| C=C1O[C@](C)(O)[C@]1(C)F | 22 |
| C=C1O[C@](C)(O)[C@@]1(C)F | 22 |